Isomers by computed energy, kcal/mol (electronic energies, gas phase; best shapes found; ±0.6 kcal/mol)

CNC(C(N)=O)C(C)=S < CNC(C(=N)O)C(C)=S < CNC1=C(N)OC1(C)S < C=C([S-])C(NC)C(=[NH2+])O
0, 14, 40, 41

CC/C=C1\CC=CC1=S < C/C=C/C1=C(S)C=CC1 < CC[C@H]1[C@@H]2C=CC(=S)[C@@H]21
0, 4, 10

C[C@H]1P[C@@](C)(F)[C@@H]1F < C[C@H](F)[C@]1(F)P[C@H]1C < C/C(F)=C(\F)C(C)P < C/C=C(/F)C(C)(F)P
0, 7, 10, 13

CCOc1ccco1 < CCOC#CCC=O < CCOC1=C=CCO1
0, 41, 50

CS(=O)(=O)CC(N)(O)O < C=S(=O)(O)CC(N)(O)O < CS(=O)(O)=CC(N)(O)O
0, 41, 47

ClC1=CCCc2ccoc21 < O=C1[C@H]2C=C[C@]1(Cl)C=CC2 < C#CC1CCC=C(Cl)C1=O < C#C[C@H]1CC=C[C@@H](Cl)C1=O < ClC1=CCCC2=C=COC21
0, 7, 28, 34, 68